Calculated reactions, lowest barriers found (gas phase, electronic energies; products apart, ions in contact; closed-shell steps only)

CCOCCC(=O)C(C)=O

| product | barrier (kcal/mol) | reaction energy (kcal/mol) |
|---|---|---|
| C=CC(=O)C(C)=O.CCO | 55.8 ± 0.4 | 16.5 ± 0.4 |
| C=C(O)C(=O)CCOCC | 71.7 ± 0.4 | 5.7 ± 0.4 |
| C=C.CC(=O)C(=O)CCO | 71.9 ± 0.4 | 17.4 ± 0.4 |
| CC(=O)CCOCCC=O | 93.8 ± 0.4 | 2.8 ± 0.4 |

CC(C)(N)C1CCN1

| product | barrier (kcal/mol) | reaction energy (kcal/mol) |
|---|---|---|
| C=C.CC(C)(N)C=N | 58.9 ± 2.1 | 13.3 ± 0.6 |
| C=CC(C)(C)N.C=N | 60.7 ± 2.1 | 17.5 ± 0.6 |
| CC(C)(N)C1[CH-]C[NH2+]1 | 77.4 ± 0.6 | 59.6 ± 0.6 |
| C1=NCC1.C[C-](C)[NH3+] | 79.2 ± 0.6 | 89.5 ± 0.6 |
| C.CC(=N)C1CCN1 | 83.8 ± 2.1 | 15.0 ± 0.6 |
| C.C=C(N)C1CCN1 | 107.1 ± 0.6 | 17.3 ± 0.6 |

C[C@@H]1O[C@](C)(N)[C@@H]2S[C@H]12

| product | barrier (kcal/mol) | reaction energy (kcal/mol) |
|---|---|---|
| CC(=N)[C@@H]1S[C@@H]1[C@H](C)O | 55.5 ± 0.6 | 12.5 ± 0.6 |
| C[C@@H]1O[C@](C)(N)C=C1S | 63.1 ± 2.1 | 3.9 ± 0.6 |

COCOC(=[OH+])Cc1ccco1

| product | barrier (kcal/mol) | reaction energy (kcal/mol) |
|---|---|---|
| C=O.COC(=[OH+])Cc1ccco1 | 63.5 ± 0.5 | 11.0 ± 0.5 |
| C=O.C[o+]1cccc1CC(=O)O | 67.7 ± 0.5 | 27.9 ± 0.5 |

C=C1COC(C)(C(C)=O)C1

| product | barrier (kcal/mol) | reaction energy (kcal/mol) |
|---|---|---|
| C=C1O[C@@]2(C)CO[C@]1(C)C2 | 70.3 ± 2.0 | 1.7 ± 0.4 |
| C=C(CO)CC(=C)C(C)=O | 72.6 ± 0.4 | 11.3 ± 0.4 |
| C[C@@H]1OCC2=CO[C@]1(C)C2 | 73.9 ± 0.4 | 38.3 ± 0.4 |
| C[C@]1(O)CC2=C[C@]1(C)OC2 | 101.0 ± 0.5 | 75.7 ± 2.0 |

CCNOC(CC)NC

| product | barrier (kcal/mol) | reaction energy (kcal/mol) |
|---|---|---|
| CC=N.CCC(O)NC | 59.8 ± 0.6 | -23.1 ± 0.6 |

C=C(C)OC(C)ON=S

| product | barrier (kcal/mol) | reaction energy (kcal/mol) |
|---|---|---|
| C=C1CSNOC(C)O1 | 31.4 ± 0.7 | -9.9 ± 0.7 |
| C=C(C)OC(C)OS#N | 39.1 ± 2.1 | -22.6 ± 0.6 |
| C=COC(=C)C.O=NS | 43.5 ± 0.6 | 20.5 ± 0.6 |
| C=C(C)SN=O.CC=O | 48.1 ± 0.7 | 4.7 ± 0.6 |

C[C@@H](S)[C@@](C)(O)N[C@@H](N)O

| product | barrier (kcal/mol) | reaction energy (kcal/mol) |
|---|---|---|
| C[C@@H](S)[C@](C)(N)O.NC=O | 37.7 ± 0.7 | 0.4 ± 0.7 |
| C[C@@H](S)[C@@](C)(O)NC=O.N | 38.6 ± 0.7 | -4.0 ± 0.7 |
| C[C@@H](S)[C@@](C)(O)/N=C/N.O | 49.7 ± 0.7 | 5.8 ± 0.7 |
| C[C@@H](S)[C@@](C)(O)/N=C/O.N | 57.4 ± 0.7 | 8.4 ± 0.7 |
| C/C(=N/[C@@H](N)O)[C@@H](C)S.O | 58.0 ± 0.7 | 17.8 ± 0.7 |
| C[C@@H](S)[C@](C)(N)O.N=CO | 64.7 ± 0.7 | 11.1 ± 0.7 |